Calculated reactions and barriers (gas phase, electronic energies; reactants and products apart; closed-shell steps only; from a machine-learned potential, ±0.6 kcal/mol)

reactant: CC(ON)[CH2:1]C.NC[CH:2]=[C:3]1CC1
product: C[C@H](ON)[C@@H:1](C)[C@@H:2](CN)[CH:3]1CC1
bonds: broken C1–H4; formed C1–C2, H4–C3
barrier: 92.6 kcal/mol
reaction energy: -31.3 kcal/mol

reactant: CC(C[CH3:1])ON.NC[CH:2]=[C:3]1CC1
product: C[C@@H](C[CH2:1][C@@H:2](CN)[CH:3]1CC1)ON
bonds: broken C1–H4; formed C1–C2, H4–C3
barrier: 93.9 kcal/mol
reaction energy: -32.3 kcal/mol

* * *

reactant: F[C:2](C#CCl)(N[BH2:1])[F:3]
product: F/[C:2](C#CCl)=[NH+]/[BH2-:1][F:3]
bonds: broken C2–F3; formed B1–F3
barrier: 32.6 kcal/mol
reaction energy: -4.4 kcal/mol

reactant: F[C:3](F)(C#[C:4]Cl)[NH:2][BH2:1]
product: F[C:3](F)=C=[CH:4]Cl.[BH:1]=[NH:2]
bonds: broken B1–H5, N2–C3; formed C4–H5
barrier: 54.1 kcal/mol
reaction energy: 24.9 kcal/mol

reactant: BN[C:1](F)(C#[C:3]Cl)[F:2]
product: BN[C:1](F)=C=[C:3](Cl)[F:2]
bonds: broken C1–F2; formed F2–C3
barrier: 59.6 kcal/mol
reaction energy: 4.0 kcal/mol

reactant: B[NH:1][C:2](F)(C#CCl)[F:3]
product: B/[N:1]=[C:2](\F)C#CCl.[FH:3]
bonds: broken N1–H4, C2–F3; formed F3–H4
barrier: 60.9 kcal/mol
reaction energy: 33.0 kcal/mol

reactant: B[NH:1][C:2](F)(C#CCl)[F:3]
product: B/[N:1]=[C:2](/F)C#CCl.[FH:3]
bonds: broken N1–H4, C2–F3; formed F3–H4
barrier: 61.0 kcal/mol
reaction energy: 31.4 kcal/mol